Lowest calculated barriers found (gas phase, no zero-point energy; relative to separate molecules; products apart, ions in contact; closed-shell steps only)

{"reactant": "CC1N=C1C#N.O/C=C\\C(O)Cl", "reactions_ev": [{"product": "C[C@H]1N=C1C(=N)[C@@H](O)/C=C(/O)Cl", "reaction_energy": -0.46, "barrier": 1.95, "error": 0.04, "type": "addition"}]}
{"reactant": "C=C(C)C1=NC1.O=CN1SC1F", "reactions_ev": [{"product": "CC1=C2CN2[C@H](N2S[C@H]2F)OC1", "reaction_energy": -0.12, "barrier": 1.28, "error": 0.04, "type": "[4+2] cycloaddition"}]}
{"reactant": "CB1CC(C)S1.CC[C@H]1B[C@@H]1Cl", "reactions_ev": [{"product": "CC[C@@H](B[C@H]1B(C)S[C@@H]1C)CCl", "reaction_energy": -2.26, "barrier": 0.2, "error": 0.04}]}
{"reactant": "NC1(O)CNCO1", "reactions_ev": [{"product": "NC(=O)CNCO", "reaction_energy": -0.39, "barrier": 1.55, "error": 0.02}, {"product": "N.O=C1CNCO1", "reaction_energy": -0.01, "barrier": 1.77, "error": 0.02, "type": "loss of ammonia"}, {"product": "N=C1CNCO1.O", "reaction_energy": 0.41, "barrier": 1.99, "error": 0.02, "type": "loss of water"}, {"product": "C=NCC(N)(O)O", "reaction_energy": 0.25, "barrier": 2.01, "error": 0.02}, {"product": "N=C(O)CNCO", "reaction_energy": 0.17, "barrier": 2.04, "error": 0.02}, {"product": "CNCOC(N)=O", "reaction_energy": -0.74, "barrier": 2.93, "error": 0.02}]}
{"reactant": "CCNC(C)(C)OC=N", "reactions_ev": [{"product": "C=C(C)NCC.NC=O", "reaction_energy": 0.12, "barrier": 1.13, "error": 0.03}, {"product": "CCNC(C)(C)O.[C-]#[NH+]", "reaction_energy": 1.15, "barrier": 3.47, "error": 0.03}]}
{"reactant": "CN/C(C#N)=C\\C(O)S", "reactions_ev": [{"product": "C/N=C(C#N)/C=C/O.S", "reaction_energy": 0.59, "barrier": 1.14, "error": 0.03, "type": "loss of hydrogen sulfide"}, {"product": "CN/C(C#N)=C\\C=O.S", "reaction_energy": 0.11, "barrier": 1.46, "error": 0.03, "type": "loss of hydrogen sulfide"}, {"product": "C/N=C(C#N)/C=C/S.O", "reaction_energy": 0.47, "barrier": 1.55, "error": 0.03, "type": "loss of water"}, {"product": "CN/C(C#N)=C\\C=S.O", "reaction_energy": 0.0, "barrier": 1.94, "error": 0.03, "type": "loss of water"}, {"product": "CNC(=C=N)[C@H]1S[C@@H]1O", "reaction_energy": 1.21, "barrier": 2.72, "error": 0.03}]}
{"reactant": "COC(N)C#CN", "reactions_ev": [{"product": "C=O.NC=C=CN", "reaction_energy": 0.38, "barrier": 1.9, "error": 0.02, "type": "loss of formaldehyde"}, {"product": "CO.N=CC#CN", "reaction_energy": 0.6, "barrier": 2.2, "error": 0.02, "type": "loss of methanol"}, {"product": "CO.N=C=C=CN", "reaction_energy": 0.5, "barrier": 2.39, "error": 0.02, "type": "loss of methanol"}, {"product": "C#CN.COC=N", "reaction_energy": 0.45, "barrier": 3.17, "error": 0.02}, {"product": "COC(N)C=C=N", "reaction_energy": -0.54, "barrier": 3.26, "error": 0.02}]}
{"reactant": "CO[C@]1(C)C(F)=CC[C@H]1P", "reactions_ev": [{"product": "C=O.CC1=C(F)CCC1P", "reaction_energy": 0.33, "barrier": 1.97, "error": 0.03, "type": "loss of formaldehyde"}]}
{"reactant": "CCSC(Br)C#N", "reactions_ev": [{"product": "CC=S.N=C=CBr", "reaction_energy": 1.99, "barrier": 2.48, "error": 0.02}, {"product": "C=C.N#CC(S)Br", "reaction_energy": 1.24, "barrier": 3.15, "error": 0.02, "type": "loss of ethylene"}, {"product": "CCSC1(Br)C=N1", "reaction_energy": 1.59, "barrier": 3.38, "error": 0.02}, {"product": "CC.N#CC(=S)Br", "reaction_energy": 0.94, "barrier": 3.45, "error": 0.09, "type": "loss of ethane"}, {"product": "C/C=[S+]/[C-](Br)C#N.[H][H]", "reaction_energy": 2.69, "barrier": 3.52, "error": 0.02, "type": "loss of hydrogen"}, {"product": "N=C1CCSC1Br", "reaction_energy": -0.3, "barrier": 4.01, "error": 0.02}, {"product": "C[C@H]1S[C@@H](Br)C1=N", "reaction_energy": 0.24, "barrier": 4.11, "error": 0.02}]}
{"reactant": "C#C/N=N\\C=C(\\CC)N=O", "reactions_ev": [{"product": "CCC1=CN=[N+]=C=CN1[O-]", "reaction_energy": -1.2, "barrier": 0.79, "error": 0.03, "type": "ring closure (ring of 7)"}]}
{"reactant": "COC(Br)/C(C)=N/N", "reactions_ev": [{"product": "C/C(C=O)=N\\N.CBr", "reaction_energy": 0.14, "barrier": 2.78, "error": 0.03, "type": "loss of bromomethane"}, {"product": "C/C(=C\\Br)NN.C=O", "reaction_energy": 1.1, "barrier": 2.86, "error": 0.02, "type": "loss of formaldehyde"}, {"product": "C.C/C(=N\\N)C(=O)Br", "reaction_energy": -0.27, "barrier": 3.82, "error": 0.09, "type": "loss of methane"}, {"product": "C.COC(Br)C#[N+][NH-]", "reaction_energy": 2.31, "barrier": 3.85, "error": 0.03, "type": "loss of methane"}]}
{"reactant": "CC1(N=S)NO1.ONc1cnnnc1Cl", "reactions_ev": [{"product": "CC1(N[S-])NO1.O=[NH+]c1cnnnc1Cl", "reaction_energy": -0.55, "barrier": 0.02, "error": 0.05, "type": "hydrogen transfer between molecules"}, {"product": "C[C@]1(N(SO)[C@H]2N=NN=C(Cl)C2=N)NO1", "reaction_energy": -1.99, "barrier": 1.51, "error": 0.05}, {"product": "C[C@]1(N=S)N[C@@H]2N=NN=C(Cl)[C@]2(NO)O1", "reaction_energy": -2.03, "barrier": 2.3, "error": 0.1}]}